Computed reactions, easiest found (electronic energies, gas phase; products apart; ±1 kcal/mol)

{
 "reactant": "CC(C)/C=N/OC(=O)COC(F)(F)F",
 "reactions_kcal_mol": [
  {
   "product": "CC(C)C#N.O=C(O)COC(F)(F)F",
   "barrier": 34.2,
   "reaction_energy": -35.3
  },
  {
   "product": "CC(C)=CNOC(=O)COC(F)(F)F",
   "barrier": 68.2,
   "reaction_energy": 7.5,
   "type": "[1,3] hydrogen shift"
  },
  {
   "product": "CC(C)/C=N/O.O=C=COC(F)(F)F",
   "barrier": 78.5,
   "reaction_energy": 45.9
  }
 ]
}